Calculated relative energies of isomers, kJ/mol (electronic energies, gas phase; best shapes found; machine-learned potential)

| isomer | energy |
|---|---|
| CC1S/C1=C/CCl | 0 |
| CC=C=C(S)CCl | 34 ± 2 |
| C=C=C(Cl)C(C)S | 46 ± 2 |
| CC(S)C#CCCl | 52 ± 2 |

| isomer | energy |
|---|---|
| C/N=C1\C(=O)CC1C | 0 |
| C=NC(=C=O)C(C)C | 27 ± 2 |
| C=NC1=C(O)CC1C | 41 ± 2 |
| C/N=C1\C(O)=CC1C | 48 ± 2 |
| C=CCC(O)=C=NC | 107 ± 2 |

| isomer | energy |
|---|---|
| C=CC1=CCC(N)C1=O | 0 |
| C=CC1=C(O)C(N)C=C1 | 52 ± 3 |
| C=C[C@]12CC[C@H](N1)C2=O | 109 ± 3 |
| N[C@H]1C[C@@H]2CC=C2C1=O | 119 ± 3 |

| isomer | energy |
|---|---|
| C=C1C=CC(C)C1(C)C | 0 |
| C=CC(=C)C(C)(C)C=C | 99 ± 2 |
| C=CC(C)(C)C1=CCC1 | 123 ± 2 |
| CC1(C)C2=CCCC1C2 | 222 ± 2 |

| isomer | energy |
|---|---|
| N=C(C(=O)O)C(O)(Cl)ON | 0 |
| N=C(C(=O)Cl)C(O)(O)NO | 27 ± 3 |
| N=C1C(O)(O)NOC1(O)Cl | 29 ± 3 |